Calculated reactions (gas phase, electronic energies; reactants and products apart; closed-shell steps only; from a machine-learned potential)

CC(=O)C1=[N:1][CH2:2]N=C1O>>CC(=O)c1c(O)n[cH:2][nH:1]1
broken C2-H3; formed N1-H3
barrier 35.6 ± 0.7 kcal/mol   energy change -17.3 ± 0.6 kcal/mol

CC(=O)C1=N[CH2:1][N:2]=C1O>>CC(=O)c1n[cH:1][nH:2]c1O
broken C1-H3; formed N2-H3
barrier 41.7 ± 0.6 kcal/mol   energy change -19.2 ± 0.6 kcal/mol

CC(=O)C1=NC[N:1]=C1[OH:2]>>CC(=O)C1=NC[NH:1]C1=[O:2]
broken O2-H3; formed N1-H3
barrier 46.5 ± 0.7 kcal/mol   energy change -6.2 ± 0.6 kcal/mol


CC1=[CH:4]CS[C:3]1(C)[CH2:2][CH3:1]>>CC1=[C:3](C)SC[CH2:4]1.[CH2:1]=[CH2:2]
broken C1-H5, C2-C3; formed C4-H5
barrier 61.2 ± 0.6 kcal/mol   energy change 26.3 ± 0.6 kcal/mol

CC[C:1]1([CH3:2])C(C)=CC[S:3]1>>CC[C:1](/C(C)=C\C[SH:3])=[CH2:2]
broken C1-S3, C2-H4; formed S3-H4
barrier 67.8 ± 2.1 kcal/mol   energy change 21.9 ± 0.6 kcal/mol

CC1=C[CH2:3]S[C:2]1(C)[CH2:1]C>>C[CH3:1].Cc1c[cH:3]s[c:2]1C
broken C1-C2, C3-H4; formed C1-H4
barrier 74.7 ± 0.6 kcal/mol   energy change 4.1 ± 0.6 kcal/mol

CC[C:1]1([CH3:2])S[CH2:3]C=C1C>>CC[c:1]1s[cH:3]cc1C.[CH4:2]
broken C1-C2, C3-H4; formed C2-H4
barrier 75.6 ± 0.6 kcal/mol   energy change 1.7 ± 0.6 kcal/mol


C#CC#[C:1][CH:2](C)[NH:3]C>>C#CC#[CH:1].C/[CH:2]=[N:3]/C
broken C1-C2, N3-H4; formed C1-H4
barrier 63.0 ± 0.6 kcal/mol   energy change 19.7 ± 0.6 kcal/mol

C#CC#[C:1][CH:2](C)[NH:3]C>>C#CC#[CH:1].C/[CH:2]=[N:3]\C
broken C1-C2, N3-H4; formed C1-H4
barrier 80.4 ± 2.1 kcal/mol   energy change 23.2 ± 0.6 kcal/mol

C#C[C:1]#[C:2]C(C)[NH:3]C>>C#C/[CH:1]=[C:2]1\C(C)[N:3]1C
broken N3-H4; formed C1-H4, C2-N3
barrier 90.0 ± 0.6 kcal/mol   energy change 5.4 ± 0.6 kcal/mol


CC[O:1][CH:2](CC)[CH2:3]Br>>CC/[CH:2]=[CH:3]\Br.CC[OH:1]
broken O1-C2, C3-H4; formed O1-H4
barrier 69.8 ± 0.6 kcal/mol   energy change 19.1 ± 0.6 kcal/mol

CC[O:1][CH:2](CBr)[CH2:3]C>>C/[CH:3]=[CH:2]\CBr.CC[OH:1]
broken O1-C2, C3-H4; formed O1-H4
barrier 73.2 ± 0.6 kcal/mol   energy change 18.0 ± 0.6 kcal/mol

CC[CH:3](CBr)[O:2][CH2:1]C>>CC[C:3](CBr)=[O:2].C[CH3:1]
broken C1-O2, C3-H4; formed C1-H4
barrier 88.0 ± 0.6 kcal/mol   energy change 1.9 ± 0.6 kcal/mol

C[CH2:1][O:2][CH:3]([CH2:4]C)[CH2:5]Br>>C[CH2:4][CH:5](Br)[CH:3]=[O:2].C[CH3:1]
broken C1-O2, C3-C4, C5-H6; formed C1-H6, C4-C5
barrier 98.0 ± 2.1 kcal/mol   energy change 5.8 ± 0.6 kcal/mol

CCO[CH:1]([CH2:2]C)[CH2:3]Br>>Br[CH3:3].CCO/[CH:1]=[CH:2]/C
broken C1-C3, C2-H4; formed C3-H4
barrier 102.4 ± 0.6 kcal/mol   energy change 22.4 ± 0.6 kcal/mol


CNC[C@@]1([BH2:1])C[N:2]=C[CH2:3][C@H:4]1[NH2:5]>>CNCC1([CH:4]=[NH:5])C/[N+:2](=C\[CH3:3])[BH2-:1]1
broken C3-C4, N5-H6; formed B1-N2, C3-H6
barrier 102.8 ± 0.8 kcal/mol   energy change -8.1 ± 0.8 kcal/mol


CCC(F)=[C:4]=[CH2:3].ClC(/N=[CH:2]\Cl)=[O:1]>>CC/C(F)=[C:4]1\[CH:2](Cl)N=C(Cl)[O:1][CH2:3]1
formed O1-C3, C2-C4
barrier 22.0 ± 0.9 kcal/mol   energy change -38.0 ± 0.8 kcal/mol

C=[C:3]=[C:4](F)CC.ClC(/N=[CH:2]\Cl)=[O:1]>>C=[C:3]1[O:1]C(Cl)=N[C@H:2](Cl)[C@@:4]1(F)CC
formed O1-C3, C2-C4
barrier 30.0 ± 0.9 kcal/mol   energy change -37.9 ± 0.8 kcal/mol

CC[C:4](F)=C=[CH2:3].O=C(Cl)/[N:1]=[CH:2]\Cl>>CC[C:4](F)(C#[CH:3])[N:1](C(=O)Cl)[CH2:2]Cl
broken C3-H5; formed N1-C4, C2-H5
barrier 41.4 ± 0.9 kcal/mol   energy change -20.4 ± 0.8 kcal/mol

C=C=C(F)[CH2:3]C.ClC(/N=[CH:2]\Cl)=[O:1]>>C=C=C(F)[C@H:3](C)[C@@H:2](Cl)/N=C(/Cl)[OH:1]
broken C3-H4; formed O1-H4, C2-C3
barrier 50.8 ± 0.9 kcal/mol   energy change -11.7 ± 0.8 kcal/mol

C=C=C(F)C[CH3:3].ClC(/N=[CH:2]\Cl)=[O:1]>>C=C=C(F)C[CH2:3][CH:2](Cl)/N=C(/Cl)[OH:1]
broken C3-H4; formed O1-H4, C2-C3
barrier 52.8 ± 0.8 kcal/mol   energy change -12.8 ± 0.8 kcal/mol

C=C=C(F)[CH2:3]C.ClC(/N=[CH:2]\Cl)=[O:1]>>C=C=C(F)[C@@H:3](C)[C@@H:2](Cl)/N=C(/Cl)[OH:1]
broken C3-H4; formed O1-H4, C2-C3
barrier 54.7 ± 0.8 kcal/mol   energy change -12.0 ± 0.8 kcal/mol